Calculated reactions (gas phase, no zero-point energy)

reaction, barrier (kJ/mol)
C=CC(=S)C(O)(Cl)CC>>C=CC(S)(Cl)C(=O)CC  92 ± 3
C=CC(=S)C(O)(Cl)CC>>C=CC(=S)C(=O)CC.Cl  132 ± 3
C=CC(=S)C(O)(Cl)CC>>CCC(=O)[C@]1(Cl)S[C@H]1C  237 ± 3
C=CC(=S)C(O)(Cl)CC>>CC=C=S.CCC(=O)Cl  239 ± 3
C=CC(=S)C(O)(Cl)CC>>C/C=C(/O)Cl.CC=C=S  290 ± 3
CC1=C[C@]2(C)OC[C@H]12>>CC1=CCOC(C)=C1  157 ± 8
CC1=C[C@]2(C)OC[C@H]12>>CC1=C[C@H](C)[C@H]1C=O  215 ± 2
CC1=C[C@]2(C)OC[C@H]12>>C=O.CC1=CC(C)=C1  215 ± 2
CC1=C[C@]2(C)OC[C@H]12>>C=C1C=C(C)C1CO  225 ± 1